Calculated reaction path (gas phase, no zero-point energy; ±0.03 eV)

N=N/C(CF)=N\OCO → C=O.N=N/C(CF)=N\O (loss of formaldehyde)

15
reactant, positions in Å
N 2.27 -1.52 -0.73
N 1.15 -1.37 -0.21
C 0.50 -0.20 -0.70
C 0.98 0.52 -1.92
F 0.80 -0.29 -3.03
N -0.54 0.28 -0.13
O -0.94 -0.42 0.98
C -2.00 0.29 1.61
O -1.53 1.38 2.35
H 2.65 -2.39 -0.33
H 0.39 1.42 -2.05
H 2.04 0.75 -1.85
H -2.67 0.69 0.86
H -2.48 -0.46 2.24
H -1.03 1.04 3.10

15
transition state, 2.34 eV above the reactant
N 2.42 -1.26 -0.36
N 1.20 -1.27 -0.09
C 0.53 -0.15 -0.66
C 1.01 0.46 -1.94
F 0.98 -0.50 -2.93
N -0.52 0.36 -0.13
O -0.85 -0.25 1.09
C -2.35 0.40 1.74
O -1.72 1.04 2.66
H 2.81 -2.11 0.06
H 0.35 1.28 -2.21
H 2.04 0.80 -1.83
H -2.71 0.93 0.85
H -2.88 -0.52 1.98
H -0.73 0.51 1.98

15
product, 0.39 eV relative to the reactant
N 2.89 -1.12 -0.85
N 1.95 -1.12 -0.01
C 0.92 -0.22 -0.38
C 0.89 0.46 -1.71
F 0.57 -0.45 -2.70
N -0.06 0.02 0.41
O 0.01 -0.63 1.61
C -3.09 0.71 1.46
O -2.48 0.33 2.43
H 3.57 -1.80 -0.50
H 0.13 1.24 -1.69
H 1.87 0.88 -1.95
H -2.66 0.65 0.46
H -4.11 1.12 1.56
H -0.81 -0.33 2.05

Bond lengths, start to saddle to product (Å; atoms in order): O7-C8 1.42, 1.76, 3.38; O9-H15 0.96, 1.32, 1.84; O7-H15 2.57, 1.17, 0.97